Partners for C[Si](C)(Cl)CC#N: lowest computed barriers found (electronic energies, gas phase; reactants and products apart; closed-shell steps only; ±0.6 kcal/mol)

methylamine: CNC(=N)C[Si](C)(C)Cl, barrier 54.5 kcal/mol, ΔE -13.6 kcal/mol
aniline: C[Si](C)(Cl)CC(=N)C1C=CC=CC1=N, barrier 44.1 kcal/mol, ΔE +22.2 kcal/mol
trimethylamine: C.CN(C)C[Si](C)(Cl)CC#N, barrier 84.9 kcal/mol, ΔE +1.6 kcal/mol
silane: C[Si](C)(Cl)C/C=N/[SiH3], barrier 52.7 kcal/mol, ΔE -19.2 kcal/mol
hydrogen peroxide: C[Si](C)(CC#N)OO.Cl, barrier 25.7 kcal/mol, ΔE +3.0 kcal/mol
1,3-butadiene: C=CC(C)N=C=C[Si](C)(C)Cl, barrier 41.4 kcal/mol, ΔE +3.1 kcal/mol
borane: BC(C#N)[Si](C)(C)Cl.[H][H], barrier 17.0 kcal/mol, ΔE -1.8 kcal/mol